Isomers by computed energy, eV (gas phase, no zero-point energy; best shapes found; ±0.03 eV)

C[Si](C)(C)COC(=O)/C=C/S  0.00
C[Si](C)(C)COC(=O)CC=S  0.13
C[Si]1(C)COC(O)(/C=C/S)C1  0.62

N=C(N)C(N)=O  0.00
N=[NH+]/C(N)=C/[O-]  2.99
NNC(N)=C=O  3.19